Lowest calculated barriers found (gas phase, no zero-point energy; ±1.3 kcal/mol)

**Cc1ccc(/N=C\C=C/c2ccc(F)cc2)cc1**

| product | barrier (kcal/mol) | reaction energy (kcal/mol) | kind |
|---|---|---|---|
| Cc1ccc(N=C=C/C=C2/C=CC(F)=CC2)cc1 | 54.9 | +32.9 | [1,5] hydrogen shift |